Loss of methanethiol: 9 computed examples (electronic energies, gas phase; products apart; closed-shell steps only; ±0.7 kcal/mol)

(barrier, reaction energy; kcal/mol)
- CSC(C)(CO)C(C)(C)C → C=C(CO)C(C)(C)C.CS: 71.3, +22.6
- CS[C@@](P)(CO)[C@H]1CSCO1 → CS.OCC(=P)C1CSCO1: 53.6, +21.6
- CC[C@@H](C)O[C@@](C)(N)CS → CCC(C)OC(C)=N.CS: 79.5, +8.8
- CS/C(O)=C(/C)SCCl → CC(=C=O)SCCl.CS: 42.7, +16.3
- CSC(C)(CO)C(C)(C)C → C/C(=C\O)C(C)(C)C.CS: 62.7, +17.6
- CSCNC(C)(C)C=O → C=NC(C)(C)C=O.CS: 53.9, +19.9
- CS[C@@](P)(CO)[C@H]1CSCO1 → CS.O/C=C(\P)C1CSCO1: 67.5, +15.4
- CS/C(CN)=C(/C)O → CC(O)=C=CN.CS: 94.5, +36.9
- C/N=C(/NCN)SC → CN=C=NCN.CS: 55.9, +25.2